Isomers by computed energy, eV (gas phase, no zero-point energy; best shapes found; machine-learned potential, ±0.03 eV)

CC(N)(N)C1=CCC(Cl)S1 < CC(N)(N)C(=S)/C=C\CCl < CC(N)(N)C(=S)[C@H]1C[C@@H]1Cl < CC(N)(N)[C-]1CC=C[S+]1Cl
0.00, 0.78, 0.92, 1.11

---

C=NC1=CCC1=O < C=NC1=C(O)C=C1 < C=NC1=C2CC21O < C=C=C([C]O)N=C < C=NC#CC[C]O < O[C@]12C[C@]13CN=C32
0.00, 1.89, 2.36, 2.83, 2.95, 4.12

---

O=C(O)C1CC=NC1 < O[C@H]1O[C@H]2C[C@@H]1C=N2 < O=C([O-])C1CC=[NH+]C1 < C=NC1CC=C(O)O1 < OC1(O)[C@H]2C=N[C@@H]1C2 < OC1(O)C2C=CN1C2
0.00, 1.16, 1.46, 1.53, 1.99, 2.66

---

CC(/C=C1\C=NNC1)C(N)N < C[C@H]1[C@H]([C@H]2C=NNC2)N[C@@H]1N < C=[NH+][N-]C=C=CC(C)C(N)N
0.00, 0.30, 2.14

---

Cc1[nH]ccc1N1CS1 < Cn1ccc(N2CS2)c1 < CC1N=CC=C1N1CS1 < CC1=NC=CC1N1CS1 < CC1(N2CS2)C=CN=C1 < CC1C2=NCSN1C=C2
0.00, 0.35, 0.58, 0.72, 0.85, 1.74

---

CC(=O)C(=P)C(C)=O < CC(=O)C1(P)CC1=O < CC(=O)[C@]12C[C@@]1(O)P2
0.00, 0.96, 1.28

---

CS[C@](C)(F)C1=C[C@H](S)C1=O < CSC(C)(F)/C(C=C=S)=C/O < CSC(C)(F)/C(C=C=S)=C\O < CS[C@](C)(F)C1=CC(=S)[C@@H]1O < CS[C@](C)(F)[C@@]12CC(=S)[C@@H]1O2 < CSC(C)(F)C1=CC(SO)=C1
0.00, 0.16, 0.18, 0.31, 1.08, 2.48

---

CSCC[Si](C)(Cl)CO < CSCC[C@@H](O)[Si@H](C)Cl < CSCC[Si@H](C)[C@@H](O)Cl
0.00, 0.32, 1.59

---

CC[C@]1(S)C[C@H](N)CC1=O < CC(=O)[C@]1(S)CC[C@@H](N)C1 < CC[C@]1(S)C=CN[C@]1(C)O < CCC(S)(CC=N)C(C)=O < CCC(S)(/C=C/N)C(C)=O < CC[C@]1(CC=N)S[C@@]1(C)O < CCC([S-])(CC=[NH2+])C(C)=O
0.00, 0.14, 0.51, 0.62, 0.74, 0.83, 1.00

---

N#CC(F)(Cl)CC=N < F/C(Cl)=C1/N=CCN1 < FC(Cl)=C=NC1CN1
0.00, 0.19, 2.23